Lowest calculated barriers found (gas phase, no zero-point energy; products apart, ions in contact; closed-shell steps only)

Start: OCCSCC1CCC1

| product | barrier (kJ/mol) | reaction energy (kJ/mol) |
|---|---|---|
| C=O.CSCC1CCC1 | 391 ± 3 | 84 ± 3 |


Start: CN(C)CSCBr

| product | barrier (kJ/mol) | reaction energy (kJ/mol) |
|---|---|---|
| C=S.CN(C)CBr | 155 ± 2 | 84 ± 2 |
| C[N+]1(C)CSC1.[Br-] | 220 ± 3 | 87 ± 2 |


Start: CC[Si]1(C)CCCCC1

| product | barrier (kJ/mol) | reaction energy (kJ/mol) |
|---|---|---|
| C=[Si](CC)CCCCC | 380 ± 3 | 198 ± 3 |
| C/C=[Si](/C)CCCCC | 390 ± 3 | 194 ± 3 |
| C=C.C[SiH]1CCCCC1 | 390 ± 3 | 140 ± 3 |
| CC.C[Si]1=CCCCC1 | 394 ± 3 | 211 ± 3 |
| C.CC[Si]1=CCCCC1 | 397 ± 3 | 212 ± 3 |
| C.CC=[Si]1CCCCC1 | 413 ± 3 | 213 ± 3 |


Start: CN(C)C1=CC1CN

| product | barrier (kJ/mol) | reaction energy (kJ/mol) |
|---|---|---|
| C=N.CN(C)C1=CC1 | 173 ± 2 | 101 ± 2 |
| C=N.CN(C)C1C=C1 | 243 ± 2 | 122 ± 2 |
| CN(C)[C]C/C=C/N | 270 ± 2 | 4 ± 2 |


Start: C1CCSC1

| product | barrier (kJ/mol) | reaction energy (kJ/mol) |
|---|---|---|
| C=CC.C=S | 374 ± 1 | 188 ± 1 |
| C1CS1.C=C | 407 ± 8 | 177 ± 1 |


Start: CBC#C[C@@]1(C)CC[C@H]1N

| product | barrier (kJ/mol) | reaction energy (kJ/mol) |
|---|---|---|
| CBC=C=C(C)CCC=N | 141 ± 3 | -3 ± 3 |
| CB1C=C1[C@@]1(C)CC[C@H]1N | 293 ± 9 | -24 ± 3 |
| C=C.CBC#C/C(C)=C\N | 307 ± 3 | 61 ± 3 |
| CBC#CC(C)CCC=N | 333 ± 3 | -16 ± 3 |